Calculated reactions (gas phase, electronic energies; closed-shell steps only)

reaction, barrier (kJ/mol)
C=CC1([SiH2]C)CN1>>C=C[C-]([NH+]=C)[SiH2]C  149 ± 2
C=CC1([SiH2]C)CN1>>C/C=C(\C=N)[SiH2]C  253 ± 9
C/C=C1\C(C)N1SC>>C/C=C1/NC1C.C=S  239 ± 2
NC1=COCN=C1>>C=N/C=C(/N)C=O  80 ± 2
NC1=COCN=C1>>NC1=CN=COC1  185 ± 2
NC1=COCN=C1>>N[C@H]1[C@@H]2N=CO[C@H]12  207 ± 2
NC1=COCN=C1>>N=C1C=NCOC1  293 ± 2
NC1=COCN=C1>>NC1=CN[C@H]2O[C@@H]12  310 ± 2
CCB(CC)CP>>C=P.CCBCC  154 ± 2
CCB(CC)CP>>CCB1CC1.CP  266 ± 2
CCB(CC)CP>>C/C=B/CC.CP  292 ± 2
CCB(CC)CP>>CCB(CC)PC  380 ± 2